Calculated reaction energies (gas phase, no zero-point energy; reactants and products apart; closed-shell steps only; from a machine-learned potential)

Reactions of S=C1CC=C=CS1

| product | reaction energy (kcal/mol) |
|---|---|
| C#CC=C.S=C=S | -5.9 ± 0.5 |
| S=CC1=CCC1=S | -9.2 ± 0.5 |
| SC1=CC=C=CS1 | 0.2 ± 0.5 |
| [S-]C1=CC=C=C[SH+]1 | 36.8 ± 0.5 |
| C1=C2[C@H]3C[C@]2(S1)S3 | 52.0 ± 0.6 |

* * *

Reactions of CNOC(C)(CCl)/N=N/O

| product | reaction energy (kcal/mol) |
|---|---|
| CNOC(C)(CCl)NN=O | 0.6 ± 0.7 |
| C=N.CC(O)(CCl)/N=N/O | -18.8 ± 0.7 |

* * *

Reactions of C=C1CO[C@H]2C[C@@H]12

| product | reaction energy (kcal/mol) |
|---|---|
| O=CCC=C1CC1 | 6.9 ± 0.3 |
| C=C1COCC1=C | -8.4 ± 0.3 |
| C=C(CO)C1C=C1 | 32.9 ± 0.3 |
| C[C@]12CO[C@@H]3[C@H]1[C@@H]32 | 13.6 ± 0.3 |

* * *

Reactions of C#CONC(C)=O

| product | reaction energy (kcal/mol) |
|---|---|
| Cc1[nH+]c([O-])co1 | -68.0 ± 0.5 |
| C#CO/N=C(\C)O | 0.1 ± 0.5 |
| C=C=O.CN=C=O | -61.8 ± 0.5 |

* * *

Reactions of CC(C)C(CN)OC#N

| product | reaction energy (kcal/mol) |
|---|---|
| CC(C)/C=C\N.N=C=O | -8.7 ± 0.6 |
| CC(C)CC=N.N=C=O | -10.7 ± 0.6 |
| CC(C)/C=C\N.N#CO | 16.0 ± 0.6 |
| CC(C)C1CNC(=N)O1 | -23.9 ± 0.6 |
| CC(C)C1CNN[C]O1 | 39.0 ± 0.6 |
| C=N.CC(C)COC#N | 25.2 ± 0.6 |

* * *

Reactions of CC1=C(O)C(=O)CC1

| product | reaction energy (kcal/mol) |
|---|---|
| C/C(=C\O)CC=C=O | 35.4 ± 0.3 |
| CC1CCC(=O)C1=O | 8.2 ± 0.3 |
| CC1=C(O)C(O)=CC1 | 17.8 ± 0.3 |
| C=C1CCC(O)=C1O | 18.7 ± 0.3 |
| CC1=CCC(O)=C1O | 21.2 ± 0.3 |

* * *

Reactions of CC(C)(C)C(S)OCO

| product | reaction energy (kcal/mol) |
|---|---|
| C=O.CC(C)(C)C=O.S | 28.1 ± 0.6 |
| CC(C)(C)C=S.OCO | 15.4 ± 0.6 |
| C=O.CC(C)(C)C(O)S | 17.0 ± 0.6 |

* * *

Reactions of N=C1NOC(F)C1=N

| product | reaction energy (kcal/mol) |
|---|---|
| N=C1C(N)=NOC1F | -13.1 ± 0.6 |
| N#CC(=N)C(F)ON | 3.0 ± 0.6 |
| N=c1[nH]oc(F)c1N | -1.6 ± 0.6 |
| N#CNOC(F)C=N | 14.0 ± 0.6 |

* * *

Reactions of COS(=O)(=O)OCCF.O=[O+][O-]

| product | reaction energy (kcal/mol) |
|---|---|
| COS(=O)(=O)OC(CF)OOO | -46.0 ± 0.8 |
| COS1(=O)(OCCF)OOOO1 | 60.1 ± 0.8 |

* * *

Reactions of C=CC=C.COS(=O)(=O)OCC(F)(F)F

| product | reaction energy (kcal/mol) |
|---|---|
| C/C=C\CCOS(=O)(=O)OCC(F)(F)F | -23.9 ± 1.1 |

* * *

Reactions of CO.COS(=O)(=O)OCc1ccc(N)cc1

| product | reaction energy (kcal/mol) |
|---|---|
| COS(=O)(O)(OC)OCc1ccc(N)cc1 | 45.8 ± 1.1 |
| CO[C@H]1C=C(N)C=C[C@@H]1COS(=O)(=O)OC | 18.7 ± 1.1 |

* * *

Reactions of CC1(C)CC1(F)[SiH3]

| product | reaction energy (kcal/mol) |
|---|---|
| CC1(C)CC1[SiH2]F | -57.2 ± 0.5 |
| C=C=C(C)C.F[SiH3] | -18.4 ± 0.5 |
| CC(C)(C)C(F)=[SiH2] | 13.3 ± 0.5 |
| CC1(C)C=C1[SiH3].F | 28.2 ± 0.5 |
| C=C(C)C(C)(F)[SiH3] | -7.2 ± 0.5 |